[3+2] cycloaddition: 6 computed examples (gas phase, no zero-point energy; relative to separate molecules; ±0.6 kcal/mol)

barrier, reaction energy in kcal/mol
C#CCC#C.O=[O+][O-]>>C#CCC1=COOO1  7  -65
C#CC1CC1.C=[N+](C)[O-]>>CN1CC(C2CC2)=CO1  16  -45
C#CC=C.C=[N+](C)[O-]>>C=CC1=CCN(C)O1  13  -49
C#CN(C)C.C=P>>C[N+]1(C)[C-]=CCP1  10  -15
C#CC(C)(C)C.C#[N+][O-]>>CC(C)(C)c1ccno1  13  -82
C#CCC=C.CN=[N+]=[N-]>>C#CCC1CN=NN1C  19  -29